Calculated reaction energies (gas phase, electronic energies; relative to separate molecules; ±0.03 eV)

C(=C=[CH2:4])=[CH2:3].C[C:1](CCl)=[NH:2]>>C[C:1]1(CCl)[NH:2][CH2:3]C#C[CH2:4]1
formed C1–C4, N2–C3
reaction energy -0.15 eV

C=[C:4]=C=[CH2:3].C[C:1](CCl)=[NH:2]>>C=[C:4](C#[CH:3])[C:1](C)(CCl)[NH2:2]
broken C3–H5; formed C1–C4, N2–H5
reaction energy -1.22 eV